Addition: 10 computed examples (gas phase, no zero-point energy; relative to separate molecules; closed-shell steps only)

(barrier, reaction energy; kcal/mol)
C=CC/C=C/C.C=COC → C=CCC(C=C)CCOC: 39.7 ± 0.4, -18.1 ± 0.4
C#CCC(=C)C.O=CO → C#C/C=C(/C)COCO: 57.3 ± 0.4, 8.0 ± 0.4
C1=CCC=C1.C=C(C)Cl → CC(C)(Cl)C1C=CC=C1: 33.2 ± 0.6, -26.1 ± 0.6
C#CCC(=C)C.N → C#CCC(C)CN: 57.5 ± 0.5, -13.6 ± 0.5
C=CC.c1c[nH]cn1 → CCCC1C=NC=N1: 48.4 ± 0.6, -8.4 ± 0.6
C=C/C=C/C#N.CC(=O)O → C/C=C\C(C#N)OC(C)=O: 42.5 ± 0.7, -5.6 ± 0.7
C=C/C=C/OC.CS → C/C=C/C(OC)SC: 42.4 ± 2.1, -17.7 ± 0.6
C/C=C/NC(C)=O.C=COC → COCCC(C)/C=N/C(C)=O: 42.1 ± 2.1, -13.9 ± 0.8
C/C=C/CF.O=CO → CC(/C=C\F)OCO: 55.7 ± 0.6, 10.8 ± 0.6
Br.C=C(C)S(C)(=O)=O → CC(CBr)S(C)(=O)=O: 39.4 ± 0.6, -20.5 ± 0.6